Isomers by computed energy, kcal/mol (gas phase, electronic energies; best shapes found; ±0.6 kcal/mol)

CC[C@@]1(N)OCC[C@H]1C < CCCCOC(=N)CC < CCC(=N)C(C)CCO
0.0, 3.3, 7.0

---

S/C=C1\CC=N[SiH2]O1 < S/C=C1/OCC=N[SiH2]1 < S=CC1OCC=N[SiH2]1 < SCC12OC=CN1[SiH2]2 < S=CC12OCCN1[SiH2]2
0.0, 39.4, 40.9, 61.7, 64.1

---

C/C=C1/C/C1=C\CN < C=CC1=C(CCN)C1 < CCC1=C(C2CN2)C1
0.0, 2.5, 15.0

---

CC/C=N\CC(C)C(=O)OC < CCC/N=C\C(C)C(=O)OC < CO[C@@]1(O)[C@H](C)C=NC[C@@H]1C
0.0, 2.3, 5.8

---

C/N=C/S(C)(=O)=O < CN(C)C=S(=O)=O < C=NC=S(C)(=O)O < C=S(=O)(O)/C=N/C
0.0, 19.7, 38.6, 43.3

---

CC1CC(C=S)=CCN1 < CC1CC(=C=S)CCN1 < C[C@@H]1CC(=C=S)[C@H](C)N1 < C=CC(=C=S)CC(C)N < C/C=C1/C(=S)[C@@H]1[C@@H](C)N
0.0, 6.0, 7.6, 18.5, 39.9